[R]CC(=O)OC(C)=O with formonitrile oxide ([3+2] cycloaddition): calculated barriers for 5 substituents R (gas phase, no zero-point energy; relative to separate molecules; lowest routes found; ±0.9 kcal/mol)

R = methoxymethyl: C#[N+][O-].COCCC(=O)OC(C)=O → COCCC(=O)OC1(C)OC=NO1

R,barrier / kcal/mol,reaction energy / kcal/mol
carboxy,18.6,-31.1
methoxymethyl,17.8,-32.3
H,16.9,-32.4
propynyl,21.2,-30.9
dihydroxyboryl,16.4,-32.7